Lowest calculated barriers found (gas phase, electronic energies; products apart; closed-shell steps only)

reaction, barrier, reaction energy (kJ/mol)
C=CCNN(C)C#N>>C=CC=N.CN=C=N  178 ± 3  -29 ± 2
C=CCNN(C)C#N>>CC1CN1N(C)C#N  331 ± 9  29 ± 2